Calculated reactions, lowest barriers found (electronic energies, gas phase; products apart; from a machine-learned potential)

C[C@H]1C[C@H](C)C1(O)Cl

| product | barrier (kcal/mol) | reaction energy (kcal/mol) | kind |
|---|---|---|---|
| C[C@H]1C[C@H](C)C1=O.Cl | 32.0 ± 0.6 | +9.1 ± 0.6 | loss of hydrogen chloride |
| CC1=C(O)C(C)C1.Cl | 42.1 ± 0.6 | +21.9 ± 0.6 | loss of hydrogen chloride |
| CCCC(C)C(=O)Cl | 74.5 ± 0.6 | -17.4 ± 0.6 |  |
| C/C=C(/O)Cl.C=CC | 74.9 ± 2.1 | +26.4 ± 0.6 | retro-[2+2] cycloaddition |
| CC1=C(Cl)C(C)C1.O | 79.3 ± 0.6 | +18.6 ± 0.6 | loss of water |

---

C=CN(O)/C(F)=C(/N)C(=C)C

| product | barrier (kcal/mol) | reaction energy (kcal/mol) | kind |
|---|---|---|---|
| C=C/N=C(F)/C(N)=C(/C)CO | 26.1 ± 2.1 | -45.4 ± 0.8 | [1,5] shift of a group |
| C=C/N=C(F)\C(N)=C(\C)CO | 35.7 ± 2.2 | -40.1 ± 0.8 | [1,5] shift of a group |

---

CO[C@]1(O)NP(C)[C@H](C)[C@@H]1O

| product | barrier (kcal/mol) | reaction energy (kcal/mol) | kind |
|---|---|---|---|
| CO.C[C@@H]1[C@H](O)C(=O)NP1C | 36.4 ± 0.8 | +0.7 ± 0.8 | loss of methanol |
| CO.C[C@@H]1[C@H](O)C(O)=NP1C | 58.3 ± 0.8 | +14.3 ± 0.8 | loss of methanol |

---

CO/C=N/C(=O)C(=O)F

| product | barrier (kcal/mol) | reaction energy (kcal/mol) | kind |
|---|---|---|---|
| CN(C=O)C(=O)C(=O)F | 51.0 ± 0.7 | -17.2 ± 0.6 | [1,3] shift of a group |